Computed reactions, easiest found (electronic energies, gas phase; products apart; closed-shell steps only; from a machine-learned potential, ±0.6 kcal/mol)

product, barrier, reaction energy (kcal/mol)

# CO/C(C)=N/C(O)[SiH3]
C=C(/N=C\[SiH3])OC.O	58.9	20.1
C=C(/N=C\O)OC.[SiH4]	62.0	21.1
CO/C(C)=N/C=[SiH2].O	64.7	26.6


# C=C(O)/C(=C/Cl)PCS
C=C(O)C(=P)CCl.C=S	39.0	29.9
C=C(O)/C(=C/Cl)[PH2]1CS1	43.9	28.1